Computed reactant, transition state and product (electronic energies, gas phase; ±0.03 eV)

C[C@@H](CS)[C@](C)(Br)CO → Br.C/C(=C/O)C(C)CS (loss of hydrogen bromide)

22
reactant, positions in Å
C 1.3 -0.6 1.4
C 0.6 0.2 0.3
C 1.5 0.5 -0.8
S 2.8 1.7 -0.4
C -0.7 -0.4 -0.1
C -1.5 -0.9 1.1
Br -0.4 -2.1 -1.2
C -1.6 0.4 -1.0
O -1.1 0.8 -2.2
H 1.5 -1.6 1.1
H 0.8 -0.6 2.3
H 2.3 -0.1 1.6
H 0.3 1.2 0.7
H 2.1 -0.4 -1.1
H 1.0 0.9 -1.7
H 2.1 2.8 -0.5
H -2.5 -1.3 0.8
H -1.7 -0.0 1.8
H -1.0 -1.7 1.7
H -1.8 1.4 -0.4
H -2.6 -0.1 -1.1
H -1.0 -0.0 -2.7

22
transition state, 2.08 eV above the reactant
C 1.4 -0.2 1.5
C 0.6 0.4 0.4
C 1.4 0.1 -1.0
S 2.9 1.1 -1.0
C -0.8 -0.1 0.2
C -1.4 -1.0 1.2
Br -0.7 -2.4 -1.7
C -1.7 0.5 -0.8
O -1.2 1.6 -1.4
H 1.5 -1.3 1.4
H 0.9 0.0 2.5
H 2.4 0.2 1.6
H 0.5 1.5 0.4
H 1.7 -0.9 -1.0
H 0.8 0.3 -1.8
H 2.3 2.3 -1.3
H -2.4 -1.4 0.9
H -1.6 -0.4 2.1
H -0.7 -1.8 1.5
H -2.7 0.5 -0.4
H -1.6 -0.5 -1.4
H -1.5 1.5 -2.4

22
product, +0.61 eV relative to the reactant
C 1.1 0.5 1.7
C 0.6 0.6 0.3
C 1.5 -0.1 -0.7
S 3.2 0.6 -0.8
C -0.8 0.0 0.2
C -1.1 -1.2 1.0
Br -1.1 -2.4 -2.7
C -1.8 0.6 -0.5
O -1.5 1.7 -1.3
H 1.3 -0.5 2.0
H 0.5 1.0 2.5
H 2.1 1.0 1.8
H 0.5 1.7 0.1
H 1.6 -1.1 -0.5
H 1.0 0.0 -1.7
H 2.8 1.8 -1.2
H -2.1 -1.6 0.7
H -1.1 -1.1 2.1
H -0.4 -2.0 0.7
H -2.8 0.2 -0.6
H -1.1 -1.3 -1.8
H -2.3 2.0 -1.7

Changing bonds at start, saddle and product (Å; atoms numbered as listed): C5-Br7 1.98, 3.05, 3.78; C8-H21 1.09, 1.17, 2.34; Br7-H21 3.01, 2.10, 1.43